Calculated relative energies of isomers, kcal/mol (gas phase, no zero-point energy; best shapes found)

C=C(CC)CC(=O)/N=C\CC(C)=O  0.0
CC(=O)C/C=N\C(=O)CC1CCC1  5.9 ± 0.9
C/C(O)=C/C=N\C(=O)CC1CCC1  12.4 ± 0.9
CC(=O)C/C=N\C(O)=C\C1CCC1  21.8 ± 0.9

CS(=O)c1ccc(CCl)cc1  0.0
CSC1=CC=C(CCl)C1C=O  11.2 ± 0.8
[CH2-][S+](O)c1ccc(CCl)cc1  29.3 ± 0.8
C[S+]1OC2(CCl)C=C[C-]1C=C2  75.7 ± 0.9

C#CC/C=N\C(=O)CO  0.0
C#C/C=C/N=C(\O)CO  2.5 ± 0.6
OCC1N=CC=C=CO1  23.3 ± 0.6

CCCC(=O)/N=C\Cl  0.0
CC/C=C(O)/N=C\Cl  16.0 ± 0.6
CCC1O/C1=N/CCl  35.0 ± 0.6

C[C@@H]1CN=C[C@]1(C)Cl  0.0
C[C@H](Cl)[C@H]1CC=CN1  5.4 ± 0.6
C[C@@]1(Cl)[C@H]2CN[C@@H]1C2  23.5 ± 0.6
C[C@@]1(Cl)[C@@H]2[CH-][C@H]1[NH2+]C2  94.7 ± 0.6

Nc1ccc([N+](=O)[O-])cc1  0.0
Nc1ccc(ON=O)cc1  4.4 ± 0.7
N=C1C=CC([N+](=O)[O-])=CC1  30.1 ± 0.7

C=CCc1cccc(C(F)F)c1  0.0
FC(F)c1cccc(C2CC2)c1  4.6 ± 0.8
FC(F)C1=C[C@]2(C=CC1)[C@@H]1C[C@@H]12  54.8 ± 0.8

CCC1=CCCC(C=S)=N1  0.0
CCC1=NC(=C=S)CCC1  6.3 ± 0.7
CC[C@@H]1[C@H]2CCC(=C=S)N12  31.0 ± 0.7
CCC12CCCC(=N1)C2=S  47.8 ± 0.7
CCC1CCC=C(C#[S+])[N-]1  53.1 ± 2.2

CC1=C(S)[C@@H](C)N[C@@H](C)S1  0.0
C[C@@H]1N[C@H](C)[C@H]2S[C@@]2(C)S1  1.3 ± 0.7
C/C=N/[C@H](C)[C@@H](S)C(C)=S  12.5 ± 0.7
C/C=N\[C@H](C)[C@H](S)C(C)=S  16.9 ± 0.7
CC1=[S+][C@H](C)N[C@H](C)[C@@H]1[S-]  40.7 ± 2.1

C=CCC(N=C=O)C(N)=O  0.0
C=CCC1(O)N=CC(=O)N1  13.2 ± 0.7
C=CCC(=O)/N=C\C(N)=O  16.0 ± 0.7
NC1(O)C=NC(=O)C=CC1  22.9 ± 0.7
C=CC/C(O)=N/C1NC1=O  53.1 ± 0.7